Computed reactions, easiest found (gas phase, electronic energies; products apart; closed-shell steps only; ±2 kJ/mol)

**CCC(C)C(=O)NO**

| product | barrier (kJ/mol) | reaction energy (kJ/mol) | kind |
|---|---|---|---|
| CCC(C)/C(O)=[NH+]/[O-] | 62 | +50 | [1,4] hydrogen shift |
| CCC(C)C(=O)ON | 320 | -2 |  |
| CCCC.O=C=NO | 349 | +132 |  |


**COCC(O)CS**

| product | barrier (kJ/mol) | reaction energy (kJ/mol) | kind |
|---|---|---|---|
| COC/C=C/S.O | 306 | +61 | loss of water |
| CO/C=C\CS.O | 314 | +51 | loss of water |
| CO/C=C/CS.O | 322 | +44 | loss of water |
| COCC(C)(O)S | 338 | -17 |  |
| COCC=O.CS | 388 | +75 | loss of methanethiol |